Lowest calculated barriers found (gas phase, electronic energies; reactants and products apart; closed-shell steps only; from a machine-learned potential)

reaction, barrier, reaction energy (kcal/mol)
O=N[C@H]1OC[C@H](Cl)O1 >> O=CC(Cl)O/C=N\O  47.4 ± 2.1  -7.1 ± 0.6
O=N[C@H]1OC[C@H](Cl)O1 >> [O-][NH+]1C2OC(Cl)C1O2  47.7 ± 2.1  28.6 ± 0.6
O=N[C@H]1OC[C@H](Cl)O1 >> Cl.O=NC1OC=CO1  56.2 ± 0.6  22.2 ± 0.6
O=N[C@H]1OC[C@H](Cl)O1 >> C=O.ClC1OC=NO1  70.3 ± 2.1  0.0 ± 0.6
O=N[C@H]1OC[C@H](Cl)O1 >> O=CCOC(Cl)N=O  71.3 ± 0.6  10.7 ± 0.6
C=NC(=C=O)CC(C)F >> CC(F)CC1=NCC1=O  25.1 ± 0.6  -7.0 ± 0.6
C=NC(=C=O)CC(C)F >> C=N[C@]1(C=O)C[C@]1(C)F  51.2 ± 2.1  4.9 ± 0.6
C=NC(=C=O)CC(C)F >> C#N.CC(F)CC#CO  60.4 ± 0.7  29.7 ± 0.6
C=NC(=C=O)CC(C)F >> C=CCC(=C=O)N=C.F  60.7 ± 0.6  18.0 ± 0.6
C=NC(=C=O)CC(C)F >> C=NC(=C=O)/C=C/C.F  60.9 ± 0.6  14.0 ± 0.6
C=NC(=C=O)CC(C)F >> C=N[C@H]1C[C@H](F)CC1=O  61.5 ± 0.6  -22.2 ± 0.6
CC1CC(=S)C1=O >> CC1C=C(S)C1=O  57.2 ± 0.5  -1.7 ± 0.5
CC1CC(=S)C1=O >> C=CCC(=S)C=O  57.4 ± 0.5  2.2 ± 0.5
CC1CC(=S)C1=O >> CC(=C=O)CC=S  67.1 ± 0.7  3.3 ± 0.5
CC1CC(=S)C1=O >> C[C@]12C[C@H](S1)C2=O  67.1 ± 0.7  12.2 ± 0.6
CC1CC(=S)C1=O >> CC1=C(O)C(=S)C1  77.6 ± 0.6  1.8 ± 0.5
OP1CCC1.S=NCN1CN1 >> C1CP(OSNCN2CN2)C1  32.3 ± 2.1  -28.3 ± 2.1
CN1C2CC(=O)N(N)P1ON2 >> C=C(O)N(N)P1ON=CN1C  49.1 ± 0.8  19.3 ± 0.8
CN1C2CC(=O)N(N)P1ON2 >> CN1C=CC(=O)N(N)P1ON  57.3 ± 0.8  4.7 ± 0.8
CN1C2CC(=O)N(N)P1ON2 >> C[NH+]1C2C=C([O-])N(N)P1ON2  59.1 ± 0.8  42.1 ± 0.8
CN1C2CC(=O)N(N)P1ON2 >> CN1C2C=C([O-])[NH+](N)P1ON2  82.9 ± 0.8  42.5 ± 0.8
CN1C2CC(=O)N(N)P1ON2 >> C.NN1P=NC(N=O)CC1=O  93.8 ± 2.1  43.4 ± 0.8
CN1C2CC(=O)N(N)P1ON2 >> CC1NOP(N2NC2=O)N1C  100.9 ± 0.8  37.5 ± 0.8
C=C(C)C(C=O)SC >> C=S.CC(C)=CC=O  42.2 ± 0.6  22.3 ± 0.6
C=C(C)C(C=O)SC >> C=C(C)/C=C/O.C=S  43.8 ± 0.6  30.6 ± 0.6
C=C(C)C(C=O)SC >> C=C(C)/C(C[O-])=[S+]/C  59.1 ± 0.6  58.0 ± 0.6
C=C(C)C(C=O)SC >> C=C(C)/C(=C\O)SC  71.1 ± 0.6  2.8 ± 0.6
C=C(C)C(C=O)SC >> C=C1COCC1SC  78.8 ± 2.1  5.3 ± 0.6
CCCC(O)(CN)OC >> CCCC(=O)CN.CO  45.2 ± 0.6  9.3 ± 0.6
CCCC(O)(CN)OC >> CC/C=C(/O)CN.CO  67.3 ± 0.7  20.0 ± 0.6
CCCC(O)(CN)OC >> CCC/C(O)=C\N.CO  68.0 ± 0.6  21.2 ± 0.6
CCCC(O)(CN)OC >> C=O.CCCC(O)CN  83.7 ± 0.6  17.1 ± 0.6
C=C(CCl)C(C)(C)N >> C=C(C)C(=C)CCl.N  72.0 ± 0.6  12.8 ± 0.6
C=C(CCl)C(C)(C)N >> CC1(C)NC1(C)CCl  75.0 ± 0.6  6.6 ± 0.6